Calculated barriers for different R in [R]C=C=O with silane (addition) (gas phase, no zero-point energy; relative to separate molecules; lowest routes found; machine-learned potential)

R = chloromethyl: O=C=CCCl.[SiH4] → O=CC([SiH3])CCl

barrier, kJ/mol
O=C=COC(F)(F)F.[SiH4] → O=CC([SiH3])OC(F)(F)F: 75 ± 3
O=C=CF.[SiH4] → O=CC(F)[SiH3]: 76 ± 1
COC=C=O.[SiH4] → COC([SiH3])C=O: 81 ± 2
O=C=CCl.[SiH4] → O=CC([SiH3])Cl: 95 ± 1
Nc1ccc(C=C=O)cc1.[SiH4] → Nc1ccc(C([SiH3])C=O)cc1: 104 ± 3
O=C=Cc1ccncc1.[SiH4] → O=CC([SiH3])c1ccncc1: 109 ± 3
N#CCC=C=O.[SiH4] → N#CCC([SiH3])C=O: 111 ± 2
C=CC=C=O.[SiH4] → C=CC([SiH3])C=O: 113 ± 2
C#CC=C=O.[SiH4] → C#CC([SiH3])C=O: 114 ± 2
O=C=Cc1ccco1.[SiH4] → O=CC([SiH3])c1ccco1: 115 ± 3
O=C=CCCl.[SiH4] → O=CC([SiH3])CCl: 115 ± 2
CC=C=O.[SiH4] → CC([SiH3])C=O: 116 ± 1
O=C=CCC(=O)O.[SiH4] → O=CC([SiH3])CC(=O)O: 118 ± 2
C=CCC=C=O.[SiH4] → C=CCC([SiH3])C=O: 118 ± 2
NCC=C=O.[SiH4] → NCC([SiH3])C=O: 120 ± 2
O=C=CC(F)F.[SiH4] → O=CC([SiH3])C(F)F: 121 ± 2
C=C(C)C=C=O.[SiH4] → C=C(C)C([SiH3])C=O: 126 ± 2
CC(=O)C=C=O.[SiH4] → CC(=O)C([SiH3])C=O: 127 ± 2
CS(=O)C=C=O.[SiH4] → CS(=O)C([SiH3])C=O: 128 ± 2
CS(=O)(=O)C=C=O.[SiH4] → CS(=O)(=O)C([SiH3])C=O: 128 ± 2
O=C=CCc1ccccc1.[SiH4] → O=CC([SiH3])Cc1ccccc1: 130 ± 3
C=C=O.[SiH4] → O=CC[SiH3]: 131 ± 1
O=C=CC(=O)O.[SiH4] → O=CC([SiH3])C(=O)O: 136 ± 2
O=C=CB(O)O.[SiH4] → O=CC([SiH3])B(O)O: 145 ± 2